Computed reactions, easiest found (gas phase, electronic energies; relative to the pair in contact; products in contact; ±3 kJ/mol)

{"reactant": "COCOCCC(=O)O.[Br-]", "reactions_kj_mol": [{"product": "CBr.O=C(O)CCOC[O-]", "reaction_energy": 172, "barrier": 189, "type": "substitution at carbon"}, {"product": "COCBr.O=C(O)CC[O-]", "reaction_energy": 175, "barrier": 208, "type": "substitution at carbon"}]}

{"reactant": "COCCOCOC.[Br-]", "reactions_kj_mol": [{"product": "CBr.COCCOC[O-]", "reaction_energy": 173, "barrier": 186, "type": "substitution at carbon"}, {"product": "COCBr.COCC[O-]", "reaction_energy": 196, "barrier": 216, "type": "substitution at carbon"}, {"product": "CBr.COCOCC[O-]", "reaction_energy": 200, "barrier": 219, "type": "substitution at carbon"}]}